Partners for CC#CCN=C=O: lowest calculated barriers found (gas phase, no zero-point energy; relative to separate molecules; closed-shell steps only; machine-learned potential, ±0.03 eV)

- methanol → CC#CC/N=C(/O)OC (barrier 1.85 eV, reaction energy -0.23 eV)
- hydrazine → CC#CC/N=C(/O)NN (barrier 1.48 eV, reaction energy -0.25 eV)
- trimethylamine → CC#CCNC(=O)CN(C)C (barrier 3.84 eV, reaction energy -0.93 eV)
- borane → BO/C=N/CC#CC (barrier 0.15 eV, reaction energy -1.69 eV)
- boron trifluoride → CC#C/C=N/C=[O+]/[B-](F)(F)F (barrier 3.28 eV, reaction energy 0.25 eV)
- vinyl alcohol → CC#C/C=N\C(=O)C(C)O (barrier 1.84 eV, reaction energy -0.70 eV)
- 2-methoxybutadiene → CC#CCN1CC=C(OC)CC1=O (barrier 1.33 eV, reaction energy -1.46 eV)
- hydrogen fluoride → CC#CC/N=C(/O)F (barrier 1.69 eV, reaction energy 0.13 eV)
- furan → C=C=C(CN=C=O)C1C=COC1 (barrier 1.88 eV, reaction energy -0.20 eV)
- trimethylphosphine → CC#CCN(C=O)CP(C)C (barrier 3.53 eV, reaction energy -0.34 eV)